Computed reactions, easiest found (electronic energies, gas phase; reactants and products apart; closed-shell steps only; from a machine-learned potential)

From CNOC1(C)[C@@H](C)[C@@H]1C
→ C=CC(C)(CC)ONC: ΔE = -0.23 ± 0.03 eV; barrier 3.12 ± 0.03 eV

From Cc1ccc(CS)cc1.FB(F)F
→ Cc1ccc(CSB(F)F)cc1.F: ΔE = 0.76 ± 0.04 eV; barrier 1.30 ± 0.04 eV

From O=C1N=C(CO)OCO1
→ C=O.O=C=NC(=O)CO: ΔE = 0.63 ± 0.03 eV; barrier 1.23 ± 0.03 eV
→ O=C=NC(CO)OC=O: ΔE = -0.27 ± 0.03 eV; barrier 2.77 ± 0.03 eV
→ O=C1N/C(=C/O)OCO1: ΔE = 0.19 ± 0.03 eV; barrier 2.90 ± 0.03 eV
→ OCC1=N[C@@]2(O)O[C@H]2O1: ΔE = 1.14 ± 0.03 eV; barrier 4.23 ± 0.03 eV

From N[C@@]1(F)CS[C@@H](Br)[C@H](Br)S1
→ F.N=C1CS[C@@H](Br)[C@H](Br)S1: ΔE = 0.46 ± 0.03 eV; barrier 1.89 ± 0.03 eV
→ N=C(F)CS[C@@H](Br)[C@@H](S)Br: ΔE = 0.52 ± 0.03 eV; barrier 1.98 ± 0.03 eV
→ Br.NC1(F)CSC=C(Br)S1: ΔE = 0.72 ± 0.03 eV; barrier 2.08 ± 0.03 eV
→ N/C(F)=C\S[C@@H](Br)[C@@H](S)Br: ΔE = 0.69 ± 0.03 eV; barrier 2.09 ± 0.03 eV
→ Br.NC1(F)CSC(Br)=CS1: ΔE = 0.72 ± 0.03 eV; barrier 2.18 ± 0.03 eV
→ NC(F)(S)CS/C(Br)=C/Br: ΔE = 0.84 ± 0.03 eV; barrier 3.27 ± 0.09 eV
→ CS[C@@H](Br)[C@H](Br)SC(=N)F: ΔE = 0.71 ± 0.03 eV; barrier 4.54 ± 0.09 eV

From CCC(P)C(C)(C)N
→ CC[C-](P)C(C)(C)[NH3+]: ΔE = 2.50 ± 0.02 eV; barrier 2.85 ± 0.02 eV
→ C=C(C)C(P)CC.N: ΔE = 0.60 ± 0.02 eV; barrier 3.13 ± 0.02 eV
→ CC(C)N.CCC=P: ΔE = 0.91 ± 0.02 eV; barrier 3.27 ± 0.03 eV
→ C=C(C)N.CCCP: ΔE = 0.72 ± 0.02 eV; barrier 3.62 ± 0.03 eV
→ CC.CC(C)(N)C=P: ΔE = 0.78 ± 0.02 eV; barrier 3.65 ± 0.09 eV
→ CC[C@@H](C)[C@](C)(N)P: ΔE = 0.04 ± 0.02 eV; barrier 3.97 ± 0.09 eV
→ CC(C)=N.CCCP: ΔE = 0.55 ± 0.02 eV; barrier 4.07 ± 0.02 eV

From O=[N+]([O-])O.SCc1ccccc1
→ O.O=[N+]([O-])SCc1ccccc1: ΔE = -1.02 ± 0.04 eV; barrier 1.79 ± 0.04 eV
→ O=[N+]([O-])OC1C=C(CS)C=CC1: ΔE = 0.68 ± 0.04 eV; barrier 1.93 ± 0.04 eV
→ ON1O[C@@H]2C=CC=C[C@]2(CS)O1: ΔE = 0.94 ± 0.04 eV; barrier 2.00 ± 0.04 eV
→ ON1O[C@@H]2C=CC=C(CS)[C@@H]2O1: ΔE = 0.99 ± 0.04 eV; barrier 2.04 ± 0.04 eV
→ [O-][N+](O)(O)SCc1ccccc1: ΔE = 0.78 ± 0.04 eV; barrier 2.17 ± 0.04 eV